Easiest reactions found, calculated (gas phase, electronic energies; products apart; machine-learned potential, ±0.03 eV)

**C[C@]1(F)CC=CC[C@@]1(C)O**
- C=C1CC=CCC1(C)O.F: Ea = 2.37 eV; reaction energy 0.84 eV  (loss of hydrogen fluoride)
- CC1=CC=CCC1(C)F.O: Ea = 2.92 eV; reaction energy 0.56 eV  (loss of water)
- C=C1CC=CCC1(C)F.O: Ea = 3.08 eV; reaction energy 0.75 eV  (loss of water)
- C[C@]1(F)CC[C@@H]2C[C@@]1(C)O2: Ea = 3.51 eV; reaction energy 0.63 eV
- C/C=C\CC(C)(F)C(C)=O: Ea = 4.01 eV; reaction energy 0.43 eV

**CO/N=C/C(=O)SCO[SiH3]**
- CO/N=C/C1O[SiH2]OCS1: Ea = 1.82 eV; reaction energy -1.39 eV
- CON1CC(=O)SCO[SiH2]1: Ea = 2.30 eV; reaction energy -0.90 eV
- CON=C=C(O)SCO[SiH3]: Ea = 2.99 eV; reaction energy 1.63 eV  ([1,3] hydrogen shift)

**CO/N=C(\F)O[SiH]1OCNO1**
- C=[NH+]O[SiH]([O-])O/C(F)=N/OC: Ea = 1.23 eV; reaction energy 1.20 eV  (ring opening)
- CO/N=C(\F)O[SiH](O)OC=N: Ea = 2.54 eV; reaction energy -2.07 eV